Easiest reactions found, calculated (gas phase, electronic energies; products apart; closed-shell steps only)

NC1=CCCC1
- N=C1CCCC1: barrier 71.9 ± 0.4 kcal/mol   reaction energy -2.1 ± 0.4 kcal/mol  ([1,3] hydrogen shift)
- N[C@]12CC[C@H]1C2: barrier 83.2 ± 0.4 kcal/mol   reaction energy 32.6 ± 0.4 kcal/mol
- N=C1C=CCC1.[H][H]: barrier 92.7 ± 0.4 kcal/mol   reaction energy 28.7 ± 0.4 kcal/mol  (loss of hydrogen)
- CCCC=C=N: barrier 101.4 ± 0.4 kcal/mol   reaction energy 23.0 ± 0.4 kcal/mol
- CCCC#CN: barrier 104.6 ± 2.0 kcal/mol   reaction energy 33.8 ± 0.4 kcal/mol


NC(=O)C1C=CCC1
- N=C(O)C1C=CCC1: barrier 45.5 ± 0.6 kcal/mol   reaction energy 10.9 ± 0.6 kcal/mol  ([1,3] hydrogen shift)
- N[C@]1(O)[C@H]2C=CC[C@H]21: barrier 59.9 ± 0.6 kcal/mol   reaction energy 33.2 ± 0.6 kcal/mol
- C1=CCCC1.N=C=O: barrier 62.6 ± 0.6 kcal/mol   reaction energy 17.4 ± 0.6 kcal/mol  (loss of isocyanic acid)
- C1=CCC=C1.NC=O: barrier 64.7 ± 0.6 kcal/mol   reaction energy 24.2 ± 0.6 kcal/mol
- N/C(O)=C1\C=CCC1: barrier 68.1 ± 0.6 kcal/mol   reaction energy 19.6 ± 0.6 kcal/mol  ([1,3] hydrogen shift)
- O=C1N[C@H]2CC[C@@H]1C2: barrier 79.3 ± 2.1 kcal/mol   reaction energy -5.9 ± 0.6 kcal/mol


NC(=O)C1=CCCC1[N+](=O)[O-]
- NC(=O)C1=CCCC1ON=O: barrier 41.3 ± 0.8 kcal/mol   reaction energy 3.6 ± 0.8 kcal/mol  ([2,3] sigmatropic shift)
- NC(=O)C1=CCC=C1.O=NO: barrier 46.8 ± 0.8 kcal/mol   reaction energy 17.6 ± 0.8 kcal/mol


ClC1=CCCC1Cc1ccccc1
- ClC1(Cc2ccccc2)C=CCC1: barrier 83.6 ± 2.2 kcal/mol   reaction energy -0.5 ± 0.9 kcal/mol


OCC1=CCCC1CF
- C=C1CCC=C1CO.F: barrier 62.1 ± 0.6 kcal/mol   reaction energy 8.8 ± 0.6 kcal/mol  (loss of hydrogen fluoride)
- CF.OCC1=CCC=C1: barrier 83.8 ± 2.1 kcal/mol   reaction energy 22.9 ± 0.6 kcal/mol  (loss of fluoromethane)
- C=C1C=CCC1CF.O: barrier 85.1 ± 0.6 kcal/mol   reaction energy 7.8 ± 0.6 kcal/mol  (loss of water)


CC(=O)C1CCC=C1N(C)C
- C=C([O-])C1CCCC1=[N+](C)C: barrier 56.0 ± 0.8 kcal/mol   reaction energy 35.2 ± 0.8 kcal/mol  ([1,5] hydrogen shift)
- CC(=O)[C@]12CC[C@H]1[C@H]2N(C)C: barrier 80.3 ± 2.1 kcal/mol   reaction energy 29.5 ± 0.8 kcal/mol


COC1CCC=C1[N+](=O)[O-]
- CO[C@H]1CC[C@@H]2O[N+]([O-])=C12: barrier 50.2 ± 0.7 kcal/mol   reaction energy 29.0 ± 0.7 kcal/mol  (ring closure (ring of 4))
- COC1CCC=C1ON=O: barrier 60.5 ± 0.7 kcal/mol   reaction energy 1.3 ± 0.7 kcal/mol  ([1,2] shift of a group)


FC1CCC=C1CCl
- ClCC1=CCC=C1.F: barrier 55.3 ± 0.6 kcal/mol   reaction energy 10.8 ± 0.6 kcal/mol  (loss of hydrogen fluoride)
- C=C1C=CCC1F.Cl: barrier 58.0 ± 0.6 kcal/mol   reaction energy 17.1 ± 0.6 kcal/mol  (loss of hydrogen chloride)
- FC1CC=C(CCl)C1: barrier 85.0 ± 0.6 kcal/mol   reaction energy -0.3 ± 0.6 kcal/mol
- C=C/C(CCl)=C(\C)F: barrier 91.0 ± 0.6 kcal/mol   reaction energy 14.4 ± 0.6 kcal/mol